Isomers by computed energy, kJ/mol (electronic energies, gas phase; best shapes found; from a machine-learned potential, ±3 kJ/mol)

| isomer | energy |
|---|---|
| O/N=C1\CC=C1Br | 0 |
| C=C(Br)C(=C)N=O | 37 |
| O=NC1=C(Br)CC1 | 55 |

---

| isomer | energy |
|---|---|
| CCC1(C)N=C(Cl)NO1 | 0 |
| CC/C(C)=N\C(Cl)=N\O | 25 |
| CCC(C)(Cl)/N=C/N=O | 94 |
| CC/C(C)=N\C(Cl)N=O | 111 |

---

| isomer | energy |
|---|---|
| CN(C)C/C(O)=C/C(=O)CN | 0 |
| CN(C)CC(=O)/C=C(\O)CN | 5 |
| CN(C)CC(=O)CC(=O)CN | 17 |
| CN(C)CC(O)=C=C(O)CN | 167 |

---

| isomer | energy |
|---|---|
| N/C=C\C=C\P | 0 |
| N=C/C=C\CP | 5 |
| N[C@H]1C=C[C@H]1P | 67 |